Isomers, calculated energies in eV (gas phase, electronic energies; best shapes found)

isomer,energy
C[C@@H]1C=CCC[C@H]1N,0.00
CC/C=C\C(C)C=N,0.75 ± 0.02
CC/C=C\CCC=N,0.81 ± 0.02

---

isomer,energy
CC=C=CC(=O)C=N,0.00
C/C=C1/C=C(O)[C]N1,0.14 ± 0.03
CCC1=CC1(O)C#N,0.36 ± 0.03
CC=C=CC(O)=C=N,0.95 ± 0.03
C/C=C\C=C(/[O-])C#[NH+],0.97 ± 0.03

---

isomer,energy
C/C=C/C(=O)SCC,0.00
C/C=C\C(=O)SCC,0.08 ± 0.02
C=CCC(=O)SCC,0.19 ± 0.02
CCSC1=CC(C)O1,1.49 ± 0.02

---

isomer,energy
CCP1CC(C)=NO1,0.00
C=C1CP(CC)ON1,0.78 ± 0.03
CC[PH]1=CC(C)=NO1,1.02 ± 0.02
CCP/C=C(/C)N=O,1.97 ± 0.02
C/C=[P+]1/CC(C)[N-]O1,2.85 ± 0.09
CC[P+]1=CC(C)[N-]O1,2.90 ± 0.09